Loss of isocyanic acid, calculated (gas phase, no zero-point energy; products apart; closed-shell steps only; ±0.03 eV)

(barrier, reaction energy; eV)
N=C(CC(N)=O)OCc1ccc(F)cc1 → CC(=N)OCc1ccc(F)cc1.N=C=O: 3.79, +0.66
N=C(CC1CC1)OCC(N)=O → COC(=N)CC1CC1.N=C=O: 3.94, +0.74
C=C(N)CCCCC(N)=O → C=C(N)CCCC.N=C=O: 3.86, +0.72
N=C(CC(N)=O)OCC1CCC1 → CC(=N)OCC1CCC1.N=C=O: 3.85, +0.68
COC(=N)CC(N)=O → COC(C)=N.N=C=O: 3.69, +0.63